Easiest reactions found, calculated (gas phase, electronic energies; relative to separate molecules; products apart, ions in contact; closed-shell steps only)

Start: CC[C@@H]1C[C@@H](O)SN1
- CCC(CC=O)NS: Ea = 224 ± 2 kJ/mol; energy change 41 ± 2 kJ/mol
- CCC(C)NSC=O: Ea = 372 ± 2 kJ/mol; energy change 8 ± 2 kJ/mol
- CC/C=N/SC(C)O: Ea = 433 ± 2 kJ/mol; energy change 34 ± 2 kJ/mol

* * *

Start: CCS/C(C)=N/N(C)C
- C=C.CC(=S)NN(C)C: Ea = 209 ± 3 kJ/mol; energy change 93 ± 3 kJ/mol

* * *

Start: C=C(F)C(=O)S.C=C1NC1(C)Br
- C=C(F)C(=S)O[C@@]1(C)N[C@@]1(C)Br: Ea = 124 ± 4 kJ/mol; energy change -96 ± 4 kJ/mol
- C[C@@]1(Br)N[C@@]12CCC(F)=C(S)O2: Ea = 136 ± 4 kJ/mol; energy change -120 ± 4 kJ/mol
- C=C(F)C(=O)N1C(=C)C1(C)Br.S: Ea = 165 ± 4 kJ/mol; energy change -15 ± 4 kJ/mol
- C=C(F)[C@@]1(S)CC(=N)[C@](C)(Br)O1: Ea = 185 ± 9 kJ/mol; energy change -188 ± 4 kJ/mol

* * *

Start: CO[C@]1(O)C[C@@H]2O[C@@H]2C1
- CO.O=C1C[C@@H]2O[C@@H]2C1: Ea = 191 ± 2 kJ/mol; energy change 34 ± 2 kJ/mol
- CO[C@@]1(O)C=C[C@@H](O)C1: Ea = 258 ± 2 kJ/mol; energy change -47 ± 2 kJ/mol
- COC1=C[C@@H]2O[C@@H]2C1.O: Ea = 266 ± 2 kJ/mol; energy change 65 ± 2 kJ/mol
- COC(=O)C[C@@H]1O[C@@H]1C: Ea = 307 ± 2 kJ/mol; energy change -47 ± 2 kJ/mol

* * *

Start: BCC(F)C#C.CN=C1CCC1
- BCC(F)/C=C/C1(N=C)CCC1: Ea = 136 ± 4 kJ/mol; energy change -151 ± 4 kJ/mol
- BCC(F)=C=CC1(NC)CCC1: Ea = 144 ± 4 kJ/mol; energy change -79 ± 4 kJ/mol
- BCC(F)/C=C/N(C)C1=CCC1: Ea = 153 ± 4 kJ/mol; energy change -153 ± 4 kJ/mol

* * *

Start: O[C@@H]1[SiH2]CCC[C@@H]1F
- O[Si@@H]1CCC[C@H](F)C1: Ea = 262 ± 2 kJ/mol; energy change -197 ± 2 kJ/mol
- F.OC1C=CCC[SiH2]1: Ea = 265 ± 2 kJ/mol; energy change 76 ± 2 kJ/mol
- F.O/C=C1\CCC[SiH2]1: Ea = 287 ± 2 kJ/mol; energy change 47 ± 2 kJ/mol
- FC1C=[SiH]CCC1.O: Ea = 299 ± 2 kJ/mol; energy change 122 ± 2 kJ/mol
- O=C1[SiH2]CCCC1F.[H][H]: Ea = 399 ± 2 kJ/mol; energy change 130 ± 2 kJ/mol

* * *

Start: CCO/C(N)=C(/C)C(C)C=O
- C=C.C[C@@H](C=O)[C@@H](C)C(N)=O: Ea = 169 ± 3 kJ/mol; energy change -30 ± 3 kJ/mol
- C=C1[C@@H](C)[C@@H](O)[C@]1(N)OCC: Ea = 236 ± 3 kJ/mol; energy change 60 ± 3 kJ/mol
- CC(=C=N)C(C)C=O.CCO: Ea = 244 ± 3 kJ/mol; energy change 109 ± 3 kJ/mol
- CC[C@@](C)(C(N)=O)[C@H](C)C=O: Ea = 282 ± 3 kJ/mol; energy change -129 ± 3 kJ/mol

* * *

Start: C[C@@]1(CO)C[C@@]1(C)O
- CC(=O)C(C)(C)CO: Ea = 248 ± 9 kJ/mol; energy change -102 ± 1 kJ/mol

* * *

Start: CO[C@@](O)([C@H](C)Br)N(C)N
- CC(Br)C(=O)N(C)N.CO: Ea = 168 ± 3 kJ/mol; energy change 6 ± 3 kJ/mol
- CCBr.COC(=O)N(C)N: Ea = 270 ± 3 kJ/mol; energy change -27 ± 3 kJ/mol
- CNN.COC(=O)C(C)Br: Ea = 303 ± 3 kJ/mol; energy change 18 ± 3 kJ/mol
- C=N[C@@](O)(OC)[C@H](C)Br.N: Ea = 324 ± 3 kJ/mol; energy change -27 ± 3 kJ/mol
- CC(Br)[C]O.CN=N.CO: Ea = 394 ± 3 kJ/mol; energy change 347 ± 3 kJ/mol

* * *

Start: CN[C@@]1(SC)C[C@@H]1C
- C/N=C1\CC1C.CS: Ea = 248 ± 2 kJ/mol; energy change 128 ± 2 kJ/mol
- C/N=C1/CC1C.CS: Ea = 249 ± 2 kJ/mol; energy change 130 ± 2 kJ/mol
- C/N=C(\SC)C(C)C: Ea = 253 ± 2 kJ/mol; energy change -65 ± 2 kJ/mol
- C/C=C(\CSC)NC: Ea = 276 ± 9 kJ/mol; energy change -42 ± 2 kJ/mol

* * *

Start: CCCC(C#N)(C=O)N=S
- CCCC(=C=NS#N)C=O: Ea = 95 ± 9 kJ/mol; energy change 80 ± 9 kJ/mol
- C=CC.N#C/C(C=O)=N\S: Ea = 138 ± 9 kJ/mol; energy change 18 ± 9 kJ/mol
- CCCC1=NSOC1C#N: Ea = 173 ± 9 kJ/mol; energy change -77 ± 9 kJ/mol
- C=CC.N#C/C(=C\O)N=S: Ea = 200 ± 9 kJ/mol; energy change 72 ± 9 kJ/mol
- CCCC1OSN=C1C#N: Ea = 248 ± 9 kJ/mol; energy change -84 ± 9 kJ/mol

* * *

Start: CS/C([O-])=C(/C)S
- CC(C)(S)C(=O)[S-]: Ea = 278 ± 9 kJ/mol; energy change -107 ± 2 kJ/mol
- CSC(C)=C=O.[SH-]: Ea = 294 ± 2 kJ/mol; energy change 63 ± 2 kJ/mol